Lowest calculated barriers found (gas phase, no zero-point energy; products apart; closed-shell steps only; machine-learned potential, ±2 kJ/mol)

Reactions of CN/C(=C/F)COC
1. C=C(CF)NC.C=O; barrier 230 kJ/mol; reaction energy +24 kJ/mol
2. C/N=C(/CF)COC; barrier 265 kJ/mol; reaction energy -2 kJ/mol
3. C=C(NC)C(F)OC; barrier 299 kJ/mol; reaction energy -51 kJ/mol